Lowest calculated barriers found (gas phase, no zero-point energy; products apart; from a machine-learned potential)

{
  "reactant": "N=C=C1NOCC(=O)C1=O",
  "reactions_kj_mol": [
    {
      "product": "N#CC1=C(O)C(=O)CON1",
      "reaction_energy": -115,
      "barrier": 110,
      "error": 3,
      "type": "[1,5] hydrogen shift"
    },
    {
      "product": "N=C1OCC(=O)C(=O)C1=N",
      "reaction_energy": -202,
      "barrier": 168,
      "error": 9,
      "type": "[1,3] shift of a group"
    },
    {
      "product": "N=CC(=N)C(=O)C(=O)C=O",
      "reaction_energy": -159,
      "barrier": 171,
      "error": 3
    },
    {
      "product": "N#CC(=N)C(=O)C(=O)CO",
      "reaction_energy": -200,
      "barrier": 194,
      "error": 3
    }
  ]
}

{
  "reactant": "C=C(/C(C)=C\\C)C(C)(C)N",
  "reactions_kj_mol": [
    {
      "product": "C=C/C(C)=C(\\C)C(C)(C)N",
      "reaction_energy": 15,
      "barrier": 177,
      "error": 3,
      "type": "[1,5] hydrogen shift"
    },
    {
      "product": "C=C[C@]1(C)C[C@H]1C(C)(C)N",
      "reaction_energy": 34,
      "barrier": 288,
      "error": 9
    },
    {
      "product": "C=C(C)C(=C)/C(C)=C\\C.N",
      "reaction_energy": 46,
      "barrier": 300,
      "error": 3,
      "type": "loss of ammonia"
    },
    {
      "product": "C=C/C(C)=C\\C.CC(C)=N",
      "reaction_energy": 51,
      "barrier": 404,
      "error": 3
    }
  ]
}

{
  "reactant": "NCCSC=S",
  "reactions_kj_mol": [
    {
      "product": "C=CN.S=CS",
      "reaction_energy": 93,
      "barrier": 197,
      "error": 2
    },
    {
      "product": "C1CSCSN1",
      "reaction_energy": 1,
      "barrier": 276,
      "error": 2
    },
    {
      "product": "C=S.NCC=S",
      "reaction_energy": 150,
      "barrier": 300,
      "error": 2
    },
    {
      "product": "CCN.S=C=S",
      "reaction_energy": -21,
      "barrier": 321,
      "error": 9
    },
    {
      "product": "C=N.CSC=S",
      "reaction_energy": 92,
      "barrier": 461,
      "error": 2
    }
  ]
}